Lowest calculated barriers found (gas phase, no zero-point energy; products apart, ions in contact; closed-shell steps only)

**CCC(C)(C)Cl**
* C=C(C)CC.Cl, ΔE 89 ± 2 kJ/mol   Ea = 206 ± 2 kJ/mol  (loss of hydrogen chloride)
* CC=C(C)C.Cl, ΔE 85 ± 2 kJ/mol   Ea = 210 ± 2 kJ/mol  (loss of hydrogen chloride)
* CC(C)(C)CCl, ΔE 8 ± 2 kJ/mol   Ea = 286 ± 2 kJ/mol


**CCC(C)(C)N(C)C**
* C=C(C)CC.CNC, ΔE 73 ± 2 kJ/mol   Ea = 278 ± 2 kJ/mol  (loss of dimethylamine)
* CC=C(C)C.CNC, ΔE 69 ± 2 kJ/mol   Ea = 298 ± 2 kJ/mol  (loss of dimethylamine)
* C.C/C=C(\C)N(C)C, ΔE 63 ± 2 kJ/mol   Ea = 387 ± 3 kJ/mol  (loss of methane)
* C=C(C)N(C)C.CC, ΔE 67 ± 2 kJ/mol   Ea = 405 ± 3 kJ/mol  (loss of ethane)
* CCC(C)CN(C)C, ΔE -2 ± 2 kJ/mol   Ea = 465 ± 3 kJ/mol
* CN(C)CC(C)(C)C, ΔE -5 ± 2 kJ/mol   Ea = 475 ± 3 kJ/mol


**O=C([O-])C[N+](=O)[O-]**
* C=[N+]([O-])[O-].O=C=O, ΔE 53 ± 2 kJ/mol   Ea = 73 ± 2 kJ/mol  (dissociation)
* O=C1CO1.O=N[O-], ΔE 167 ± 2 kJ/mol   Ea = 177 ± 2 kJ/mol
* O=C(O)C=[N+]([O-])[O-], ΔE -20 ± 2 kJ/mol   Ea = 177 ± 2 kJ/mol  ([1,3] hydrogen shift)


**COc1ccc(CC(=O)[O-])cc1**
* C=C([O-])Oc1ccc(OC)cc1, ΔE 135 ± 2 kJ/mol   Ea = 286 ± 2 kJ/mol  ([1,3] shift of a group)
* COc1[c-]cc(CC(=O)O)cc1, ΔE 164 ± 2 kJ/mol   Ea = 324 ± 2 kJ/mol  (hydrogen shift)


**COCCC(=O)[O-]**
* C[O-].O=C1CCO1, ΔE 183 ± 1 kJ/mol   Ea = 191 ± 1 kJ/mol  (loss of methoxide)
* C=C.COC(=O)[O-], ΔE 16 ± 1 kJ/mol   Ea = 212 ± 1 kJ/mol  (loss of ethylene)
* C=C.C[O-].O=C=O, ΔE 190 ± 1 kJ/mol   Ea = 212 ± 1 kJ/mol
* COC/C=C(\[O-])O, ΔE 75 ± 1 kJ/mol   Ea = 224 ± 1 kJ/mol  ([1,3] hydrogen shift)
* COC/C=C(/[O-])O, ΔE 81 ± 1 kJ/mol   Ea = 235 ± 1 kJ/mol  ([1,3] hydrogen shift)
* C.O=CCC(=O)[O-], ΔE -48 ± 1 kJ/mol   Ea = 319 ± 1 kJ/mol  (loss of methane)
* COC(=O)CC[O-], ΔE 112 ± 1 kJ/mol   Ea = 320 ± 1 kJ/mol  ([1,5] shift of a group)


**O=C([O-])C[SiH3]**
* [O-]/C(O)=C/[SiH3], ΔE 52 ± 1 kJ/mol   Ea = 186 ± 1 kJ/mol  ([1,3] hydrogen shift)


**CC(C)(C)CC(=O)[O-]**
* CC(C)(C)/C=C(\[O-])O, ΔE 107 ± 1 kJ/mol   Ea = 222 ± 1 kJ/mol  ([1,3] hydrogen shift)
* CC1(C)CC([O-])(O)C1, ΔE 186 ± 1 kJ/mol   Ea = 268 ± 1 kJ/mol
* O=C=O.[CH2-]C(C)(C)C, ΔE 289 ± 9 kJ/mol   Ea = 291 ± 9 kJ/mol  (dissociation)
* C=C(C)C.CC(=O)[O-], ΔE 67 ± 1 kJ/mol   Ea = 348 ± 2 kJ/mol
* C=C([O-])OC(C)(C)C, ΔE 144 ± 1 kJ/mol   Ea = 421 ± 8 kJ/mol  ([1,3] shift of a group)


**NCCC(=O)[O-]**
* C=C([O-])O.C=N, ΔE 171 ± 2 kJ/mol   Ea = 205 ± 2 kJ/mol
* [O-]C1(O)CCN1, ΔE 185 ± 2 kJ/mol   Ea = 216 ± 2 kJ/mol
* NC/C=C(\[O-])O, ΔE 99 ± 2 kJ/mol   Ea = 228 ± 2 kJ/mol  ([1,3] hydrogen shift)
* C=C.NC(=O)[O-], ΔE 48 ± 2 kJ/mol   Ea = 288 ± 2 kJ/mol  (loss of ethylene)